Easiest reactions found, calculated (electronic energies, gas phase; reactants and products apart; closed-shell steps only)

reactant: C=C/C(C)=C(\CNC)NN
product: CN[C@@H]1CC=C(C)[C@@H]1NN
barrier: 70.6 ± 0.7 kcal/mol
reaction energy: -13.0 ± 0.7 kcal/mol

* * *

reactant: CC(N(C)O)C(C)(C)C(N)=O
product: C[C@@H]1N(C)O[C@](N)(O)C1(C)C
barrier: 38.9 ± 0.8 kcal/mol
reaction energy: 3.9 ± 0.8 kcal/mol

reactant: CC(N(C)O)C(C)(C)C(N)=O
product: CC1N(C)OC(=O)C1(C)C.N
barrier: 43.3 ± 0.8 kcal/mol
reaction energy: 1.7 ± 0.8 kcal/mol

reactant: CC(N(C)O)C(C)(C)C(N)=O
product: C=NC(C)C(C)(C)C(N)=O.O
barrier: 61.1 ± 0.8 kcal/mol
reaction energy: -25.3 ± 0.8 kcal/mol

* * *

reactant: CC1(F)CCO1
product: C=C1CCO1.F
barrier: 52.4 ± 0.4 kcal/mol
reaction energy: 22.4 ± 0.4 kcal/mol

reactant: CC1(F)CCO1
product: CC1=CCO1.F
barrier: 55.4 ± 0.4 kcal/mol
reaction energy: 26.0 ± 0.4 kcal/mol

reactant: CC1(F)CCO1
product: C=C.CC(=O)F
barrier: 60.6 ± 0.4 kcal/mol
reaction energy: -1.4 ± 0.4 kcal/mol

reactant: CC1(F)CCO1
product: C=C(C)F.C=O
barrier: 68.0 ± 0.5 kcal/mol
reaction energy: 20.3 ± 0.4 kcal/mol

reactant: CC1(F)CCO1
product: C=C(F)CCO
barrier: 69.7 ± 0.4 kcal/mol
reaction energy: 1.9 ± 0.4 kcal/mol

reactant: CC1(F)CCO1
product: C/C(F)=C\CO
barrier: 93.0 ± 0.4 kcal/mol
reaction energy: 2.2 ± 0.4 kcal/mol

reactant: CC1(F)CCO1
product: C/C(F)=C/CO
barrier: 94.1 ± 0.4 kcal/mol
reaction energy: 1.3 ± 0.4 kcal/mol

* * *

reactant: CC(=N)N(C=O)C(=O)P
product: CC#N.O=C/N=C(/O)P
barrier: 33.0 ± 0.6 kcal/mol
reaction energy: 15.7 ± 0.6 kcal/mol

reactant: CC(=N)N(C=O)C(=O)P
product: CC#N.O=C(P)/N=C\O
barrier: 43.1 ± 0.6 kcal/mol
reaction energy: 12.2 ± 0.6 kcal/mol

reactant: CC(=N)N(C=O)C(=O)P
product: CC(=N)N(C=O)C(O)=P
barrier: 51.2 ± 0.6 kcal/mol
reaction energy: 9.8 ± 0.6 kcal/mol

reactant: CC(=N)N(C=O)C(=O)P
product: C=C=N.O=C/N=C(/O)P
barrier: 58.5 ± 0.7 kcal/mol
reaction energy: 43.6 ± 0.6 kcal/mol

* * *

reactant: C=C(C)O/C(=C/C)C(=C)C
product: CC=C=C(C)CCC(C)=O
barrier: 38.8 ± 0.4 kcal/mol
reaction energy: -8.2 ± 0.4 kcal/mol

* * *

reactant: C/[Si-]=[NH+]\C=C/O.CC(=O)OBr
product: CC(=O)C(O)[CH-]/[NH+]=[Si](/C)OBr
barrier: 22.5 ± 0.8 kcal/mol
reaction energy: -21.8 ± 0.8 kcal/mol

* * *

reactant: CNCC(C)(F)[SiH3]
product: CNCC(C)[SiH2]F
barrier: 38.7 ± 0.5 kcal/mol
reaction energy: -52.1 ± 0.5 kcal/mol

reactant: CNCC(C)(F)[SiH3]
product: C=C(C)F.CN[SiH3]
barrier: 48.5 ± 0.5 kcal/mol
reaction energy: 2.1 ± 0.5 kcal/mol

reactant: CNCC(C)(F)[SiH3]
product: C=C([SiH3])CNC.F
barrier: 54.1 ± 0.5 kcal/mol
reaction energy: 13.7 ± 0.5 kcal/mol

reactant: CNCC(C)(F)[SiH3]
product: CNCC(C)=[SiH2].F
barrier: 71.2 ± 0.5 kcal/mol
reaction energy: 31.4 ± 0.5 kcal/mol

reactant: CNCC(C)(F)[SiH3]
product: C=NC.CC(F)[SiH3]
barrier: 108.0 ± 0.6 kcal/mol
reaction energy: 23.6 ± 0.5 kcal/mol

* * *

reactant: C=CC(O)(F)S.CN1[C@H](O)[C@@H]1O
product: C[C@@H](O[C@H]1[C@@H](O)N1C)[C@](O)(F)S
barrier: 59.5 ± 0.8 kcal/mol
reaction energy: -22.6 ± 0.8 kcal/mol

* * *

reactant: C=N[C@@](C)(P)C1=C(C)N[C@H]1C
product: C=NC(C)(P)/C(=C/C)C(C)=N
barrier: 36.4 ± 0.8 kcal/mol
reaction energy: -10.9 ± 0.8 kcal/mol

reactant: C=N[C@@](C)(P)C1=C(C)N[C@H]1C
product: C#N.C/C(P)=C1/[C@H](C)N[C@@H]1C
barrier: 40.1 ± 0.9 kcal/mol
reaction energy: 0.1 ± 0.8 kcal/mol

reactant: C=N[C@@](C)(P)C1=C(C)N[C@H]1C
product: C=N[C@@](C)(P)C1=C([CH2-])[NH2+][C@H]1C
barrier: 77.0 ± 0.8 kcal/mol
reaction energy: 45.9 ± 0.8 kcal/mol

reactant: C=N[C@@](C)(P)C1=C(C)N[C@H]1C
product: C=C[C@@H](C(C)=N)[C@](C)(P)N=C
barrier: 77.3 ± 0.8 kcal/mol
reaction energy: -10.8 ± 0.8 kcal/mol

reactant: C=N[C@@](C)(P)C1=C(C)N[C@H]1C
product: C.C=NC(C)(P)C1=C(C)N=C1
barrier: 93.7 ± 0.8 kcal/mol
reaction energy: 46.7 ± 0.8 kcal/mol

* * *

reactant: CPOC1=NC(Cl)C1
product: C=C(/N=C/Cl)OPC
barrier: 35.2 ± 0.6 kcal/mol
reaction energy: 5.5 ± 0.6 kcal/mol

reactant: CPOC1=NC(Cl)C1
product: CPOC1(Cl)CC=N1
barrier: 46.9 ± 0.6 kcal/mol
reaction energy: 10.1 ± 0.6 kcal/mol

reactant: CPOC1=NC(Cl)C1
product: C=P.OC1=NC(Cl)C1
barrier: 66.1 ± 0.6 kcal/mol
reaction energy: 34.6 ± 0.6 kcal/mol

* * *

reactant: C=C1CC(=O)OC(=O)O1
product: O=C1CC(=O)OC(=O)C1
barrier: 64.3 ± 0.4 kcal/mol
reaction energy: -9.8 ± 0.4 kcal/mol

reactant: C=C1CC(=O)OC(=O)O1
product: C=C1C=C(O)OC(=O)O1
barrier: 71.7 ± 0.4 kcal/mol
reaction energy: 12.1 ± 0.4 kcal/mol

reactant: C=C1CC(=O)OC(=O)O1
product: C#CCC(=O)OC(=O)O
barrier: 77.8 ± 0.4 kcal/mol
reaction energy: 22.8 ± 0.4 kcal/mol

* * *

reactant: CN(C)C1CC1.CPCC=O
product: CN(C)C1(C=O)CC1.CPC
barrier: 88.2 ± 0.8 kcal/mol
reaction energy: -1.6 ± 0.8 kcal/mol